Isomers, calculated energies in kcal/mol (electronic energies, gas phase; best shapes found)

isomer,energy
CC1(F)OCOC1=N,0.0
CC(F)(C#N)OCO,9.4 ± 0.6
C=C(F)C(=N)OCO,17.2 ± 0.6
CC(F)OCOC#N,19.8 ± 0.6

isomer,energy
CN1[SiH2]CSC2=C1C2,0.0
CN1[Si@H](C)[C@@]12CC2=S,12.6 ± 0.6
C[N+]1=[SiH]CSC2C[C-]21,16.6 ± 0.6
CN1[SiH-]C[S+]=C2CC21,31.9 ± 2.1

isomer,energy
O=NC1=C2C=CCC1NCO2,0.0
[O-]/[NH+]=C1\C2=C=CCC1NCO2,9.9 ± 2.2
O=N[C@H]1C2=C=CC[C@H]1NCO2,13.3 ± 2.2

isomer,energy
CC1C=C(CC=N)C(=O)O1,0.0
CC(O)/C=C1/CC=NC1=O,10.7 ± 0.7
C/C(O)=C\C1=C(O)N=CC1,16.0 ± 0.7
CC(O)C=C=CCN=C=O,32.8 ± 0.7

isomer,energy
OC1=C(Cl)C2(Cl)CCN2N1,0.0
O[C-]1[NH+]=NCCC(Cl)=C1Cl,12.0 ± 0.7
[O-]C1=C(Cl)C2(Cl)CCN2[NH2+]1,17.9 ± 0.7
O[C@H]1N2N3CC[C@@]3(Cl)[C@]12Cl,38.3 ± 0.7

isomer,energy
CC1CCC/C1=C/N,0.0
C/C=C(/C=N)CCC,9.4 ± 0.6
C/C=C(\C=N)CCC,10.8 ± 0.6
C=C/C(=C\N)CCC,13.1 ± 0.6
C=C[C@]1(CN)C[C@H]1C,27.2 ± 0.6